Easiest reactions found, calculated (gas phase, electronic energies; products apart; closed-shell steps only; from a machine-learned potential)

{"reactant": "CO[C@H]1C[C@H](SC)[C@@H](C)N1", "reactions_ev": [{"product": "CO.CS[C@H]1CC=N[C@@H]1C", "barrier": 2.47, "reaction_energy": 0.58, "error": 0.03, "type": "loss of methanol"}, {"product": "CO/C=N/[C@H](C)[C@H](C)SC", "barrier": 4.51, "reaction_energy": 0.18, "error": 0.03}]}

---

{"reactant": "CCN(C)CSS", "reactions_ev": [{"product": "CCN(C)C=S.S", "barrier": 2.94, "reaction_energy": 0.16, "error": 0.09, "type": "loss of hydrogen sulfide"}, {"product": "C=C.CNCSS", "barrier": 3.08, "reaction_energy": 0.9, "error": 0.02, "type": "loss of ethylene"}, {"product": "C[CH-][NH+](C)CSS", "barrier": 3.72, "reaction_energy": 2.75, "error": 0.02, "type": "[1,2] hydrogen shift"}]}